Computed reactions, easiest found (gas phase, electronic energies; machine-learned potential, ±0.7 kcal/mol)

C#C[C@]1(C)[C@@H]2CCNN1C2
1. C=C=C(C)C1CCN=NC1; barrier 29.2 kcal/mol; ΔE -22.1 kcal/mol